Calculated start, saddle point and product (electronic energies, gas phase; ±0.7 kcal/mol)

CBO/C(C)=C\C1=C(S)C1 → C[BH-]1[O+]=C(C)C=C2CC12S (ring closure (ring of 6))

Reactant (Å):
C -1.0 -2.6 0.3
B 0.0 -1.5 -0.2
O 0.5 -0.7 0.8
C 1.4 0.3 0.4
C 2.8 0.1 0.8
C 0.9 1.4 -0.2
C -0.5 1.6 -0.5
C -1.7 1.4 -0.3
S -3.0 0.6 0.5
C -1.5 2.5 -1.3
H -1.9 -2.5 -0.2
H -1.1 -2.7 1.4
H -0.6 -3.6 -0.0
H 0.4 -1.4 -1.3
H 2.9 -0.1 1.8
H 3.4 0.9 0.5
H 3.2 -0.8 0.3
H 1.6 2.2 -0.5
H -2.3 -0.1 1.3
H -1.7 3.5 -1.0
H -1.6 2.3 -2.4

Transition state (Å), 18.0 kcal/mol above it:
C -1.4 -2.0 -0.3
B -0.4 -0.8 -0.5
O 0.6 -0.8 0.6
C 1.5 0.3 0.6
C 2.8 0.1 1.2
C 1.1 1.4 -0.1
C -0.2 1.3 -0.6
C -1.4 0.7 -0.2
S -2.5 0.7 1.1
C -1.4 1.6 -1.4
H -2.2 -2.0 -1.1
H -1.9 -2.1 0.7
H -0.9 -3.0 -0.4
H 0.2 -0.8 -1.6
H 2.6 -0.2 2.3
H 3.4 1.0 1.2
H 3.3 -0.8 0.8
H 1.8 2.2 -0.4
H -1.5 0.4 2.1
H -1.8 2.6 -1.3
H -1.4 1.2 -2.4

Product (Å), at 5.8 kcal/mol:
C -1.4 -2.2 -0.2
B -0.6 -0.9 -0.7
O 0.7 -0.8 0.4
C 1.5 0.2 0.5
C 2.7 0.1 1.3
C 1.1 1.5 -0.2
C -0.2 1.5 -0.6
C -1.3 0.6 -0.4
S -2.3 0.9 1.0
C -1.3 1.7 -1.4
H -2.2 -2.4 -0.8
H -1.8 -2.1 0.8
H -0.8 -3.1 -0.2
H -0.0 -0.9 -1.7
H 2.5 -0.1 2.3
H 3.3 1.0 1.3
H 3.3 -0.7 0.9
H 1.9 2.2 -0.4
H -1.5 0.3 1.9
H -2.0 2.5 -1.2
H -1.2 1.5 -2.5

Changing bonds at start, saddle and product (Å; atoms numbered as listed): B2–C8 3.39, 1.86, 1.60